Computed activation energies (gas phase, no zero-point energy; relative to separate molecules; closed-shell steps only; machine-learned potential)

reactant: C[C@@H:1]1C(=N)[C@H:2]1N
product: C/[CH:1]=C(/[NH-])[CH:2]=[NH2+]
bonds: broken C1-C2
barrier: 12.6 ± 0.4 kcal/mol

reactant: C[C@H:1]1[C@H](N)[C:2]1=[NH:3]
product: C[CH2:1]C(N)[C:2]#[N:3]
bonds: broken C1-C2, N3-H4; formed C1-H4
barrier: 76.6 ± 0.5 kcal/mol

reactant: BO[CH2:1][CH:2]=N.CSS[NH:3]C
product: BO[CH3:1].CSS[N:3](C)[CH:2]=N
bonds: broken C1-C2, N3-H4; formed C1-H4, C2-N3
barrier: 79.4 ± 0.7 kcal/mol

reactant: C1SSN1[CH:2]=[S:1].C[CH2:4]C(CF)=[CH2:3]
product: C/[CH:4]=C(\CF)[CH2:3][CH:2](N1CSS1)[SH:1]
bonds: broken C4-H5; formed S1-H5, C2-C3
barrier: 37.7 ± 0.8 kcal/mol

reactant: N#Cc1c[nH:2]c(=[O:1])nc1N
product: N#Cc1c[n:2]c([OH:1])nc1N
bonds: broken N2-H3; formed O1-H3
barrier: 36.2 ± 0.7 kcal/mol

reactant: N#Cc1c[nH]c(=O)[n:2]c1[NH2:1]
product: N#Cc1c[nH]c(=O)[nH:2]c1=[NH:1]
bonds: broken N1-H3; formed N2-H3
barrier: 45.1 ± 0.7 kcal/mol

reactant: N#Cc1c[nH:2]c(=O)[n:1]c1N
product: N#Cc1c[n:2]c(=O)[nH:1]c1N
bonds: broken N2-H3; formed N1-H3
barrier: 74.7 ± 0.7 kcal/mol

reactant: Nc1nc(=[O:1])[nH:2]cc1CF
product: Nc1nc([OH:1])[n:2]cc1CF
bonds: broken N2-H3; formed O1-H3
barrier: 36.9 ± 0.7 kcal/mol

reactant: O=c1[nH]cc(CF)c([NH2:1])[n:2]1
product: O=c1[nH]cc(CF)c(=[NH:1])[nH:2]1
bonds: broken N1-H3; formed N2-H3
barrier: 44.4 ± 0.7 kcal/mol

reactant: Nc1c(CF)c[nH:2]c(=O)[n:1]1
product: Nc1c(CF)c[n:2]c(=O)[nH:1]1
bonds: broken N2-H3; formed N1-H3
barrier: 77.4 ± 0.7 kcal/mol

reactant: O=c1nc([NH2:1])[c:2](CF)c[nH]1
product: [O-]C1=NC(=[NH:1])[CH:2](CF)C=[NH+]1
bonds: broken N1-H3; formed C2-H3
barrier: 84.3 ± 0.7 kcal/mol

reactant: COC(=O)[c:2]1c[nH]c(=O)nc1[NH2:1]
product: COC(=O)[CH:2]1C=[NH+]C([O-])=NC1=[NH:1]
bonds: broken N1-H3; formed C2-H3
barrier: 85.8 ± 0.8 kcal/mol

reactant: COC(=O)[c:4]1c[nH:3][c:2](=O)nc1[NH2:1]
product: COC(=O)[CH:4](C=[NH:3])C(N=[C:2]=O)=[NH:1]
bonds: broken N1-H5, C2-N3; formed C4-H5
barrier: 86.5 ± 0.8 kcal/mol

reactant: COC(=O)c1c[nH]c(=[O:2])nc1[NH2:1]
product: COC(=O)c1c[nH]c([OH:2])nc1=[NH:1]
bonds: broken N1-H3; formed O2-H3
barrier: 122.3 ± 0.9 kcal/mol

reactant: C=Cc1c[nH]c(=O)[n:2]c1[NH2:1]
product: C=Cc1c[nH]c(=O)[nH:2]c1=[NH:1]
bonds: broken N1-H3; formed N2-H3
barrier: 43.2 ± 0.7 kcal/mol

reactant: C=Cc1c[nH:2][c:1](=O)nc1N
product: C=C/C(C=[NH:2])=C(/N)N=[C:1]=O
bonds: broken C1-N2
barrier: 63.0 ± 0.7 kcal/mol

reactant: C=Cc1c[nH:2]c(=O)[n:1]c1N
product: C=Cc1c[n:2]c(=O)[nH:1]c1N
bonds: broken N2-H3; formed N1-H3
barrier: 73.6 ± 0.7 kcal/mol

reactant: C=C[c:2]1c[nH]c(=O)nc1[NH2:1]
product: C=C[CH:2]1C=[NH+]C([O-])=NC1=[NH:1]
bonds: broken N1-H3; formed C2-H3
barrier: 83.7 ± 0.7 kcal/mol

reactant: C=[CH:3]c1c(N)[n:1]c(=O)[nH][cH:2]1
product: C=[C:3]1C2=C(N)[NH:1]C(=O)N[CH:2]21
bonds: broken C3-H4; formed N1-H4, C2-C3
barrier: 137.3 ± 0.7 kcal/mol

reactant: Nc1c(-c2ccco2)c[nH:2]c(=O)[n:1]1
product: Nc1c(-c2ccco2)c[n:2]c(=O)[nH:1]1
bonds: broken N2-H3; formed N1-H3
barrier: 72.5 ± 0.9 kcal/mol

reactant: CCc1c[nH:2]c(=O)[n:1]c1N
product: CCc1c[n:2]c(=O)[nH:1]c1N
bonds: broken N2-H3; formed N1-H3
barrier: 73.6 ± 0.7 kcal/mol

reactant: CC[c:2]1c[nH]c(=O)nc1[NH2:1]
product: CC[CH:2]1C=[NH+]C([O-])=NC1=[NH:1]
bonds: broken N1-H3; formed C2-H3
barrier: 81.7 ± 0.7 kcal/mol

reactant: Nc1c[nH:2]c(=[O:1])nc1N
product: Nc1c[n:2]c([OH:1])nc1N
bonds: broken N2-H3; formed O1-H3
barrier: 36.8 ± 0.6 kcal/mol

reactant: Nc1c[nH:2]c(=O)[n:1]c1N
product: Nc1c[n:2]c(=O)[nH:1]c1N
bonds: broken N2-H3; formed N1-H3
barrier: 71.9 ± 0.6 kcal/mol

reactant: Nc1nc(=[O:1])[nH:2]cc1-c1cccs1
product: Nc1nc([OH:1])[n:2]cc1-c1cccs1
bonds: broken N2-H3; formed O1-H3
barrier: 36.8 ± 0.9 kcal/mol

reactant: O=c1[nH]cc(-c2cccs2)c([NH2:1])[n:2]1
product: O=c1[nH]cc(-c2cccs2)c(=[NH:1])[nH:2]1
bonds: broken N1-H3; formed N2-H3
barrier: 43.1 ± 0.9 kcal/mol

reactant: Nc1c(-c2cccs2)c[nH:2]c(=O)[n:1]1
product: Nc1c(-c2cccs2)c[n:2]c(=O)[nH:1]1
bonds: broken N2-H3; formed N1-H3
barrier: 73.5 ± 0.9 kcal/mol

reactant: O=c1nc([NH2:1])[c:2](-c2cccs2)c[nH]1
product: [O-]C1=NC(=[NH:1])[CH:2](c2cccs2)C=[NH+]1
bonds: broken N1-H3; formed C2-H3
barrier: 83.0 ± 0.9 kcal/mol

reactant: Nc1nc(=[O:1])[nH:2]cc1B(O)O
product: Nc1nc([OH:1])[n:2]cc1B(O)O
bonds: broken N2-H3; formed O1-H3
barrier: 36.7 ± 0.8 kcal/mol

reactant: O=c1[nH]cc(B(O)O)c([NH2:1])[n:2]1
product: O=c1[nH]cc(B(O)O)c(=[NH:1])[nH:2]1
bonds: broken N1-H3; formed N2-H3
barrier: 43.7 ± 0.8 kcal/mol

reactant: O=c1nc([NH2:1])[c:2](B(O)O)c[nH]1
product: [O-]C1=NC(=[NH:1])[CH:2](B(O)O)C=[NH+]1
bonds: broken N1-H3; formed C2-H3
barrier: 80.0 ± 0.8 kcal/mol